Easiest reactions found, calculated (gas phase, no zero-point energy; reactants and products apart; from a machine-learned potential)

C=C[C@H]1O[C@H]1CF
* C/C=C\O/C=C/F, Ea = 46.7 ± 0.5 kcal/mol; ΔE = -1.3 ± 0.5 kcal/mol
* C/C=C\O/C=C\F, Ea = 47.9 ± 0.5 kcal/mol; ΔE = -2.3 ± 0.5 kcal/mol
* FCC1C=CCO1, Ea = 48.7 ± 2.1 kcal/mol; ΔE = -20.3 ± 0.5 kcal/mol
* C=C[CH-]/[O+]=C/CF, Ea = 54.5 ± 0.5 kcal/mol; ΔE = 35.2 ± 0.5 kcal/mol
* C=CC(O)/C=C\F, Ea = 70.3 ± 0.5 kcal/mol; ΔE = -9.6 ± 0.5 kcal/mol
* C=C[C@H]1OC[C@H]1F, Ea = 71.5 ± 0.5 kcal/mol; ΔE = -1.3 ± 0.5 kcal/mol
* C=C=CC(O)CF, Ea = 75.4 ± 0.5 kcal/mol; ΔE = -0.8 ± 0.5 kcal/mol
C#CCNNC.C=NC/C=C/C
* C=C(C/N=C/C=C/C)CNNC, Ea = 33.5 ± 0.8 kcal/mol; ΔE = -44.3 ± 0.8 kcal/mol
* C=NCC(C=C=CNNC)CC, Ea = 37.0 ± 0.8 kcal/mol; ΔE = -28.8 ± 0.8 kcal/mol
CNOC1=CN1
* C=N.O=C1CN1, Ea = 14.8 ± 0.4 kcal/mol; ΔE = -66.3 ± 0.4 kcal/mol
* CNNC=C=O, Ea = 14.8 ± 0.4 kcal/mol; ΔE = -69.0 ± 0.4 kcal/mol
CC1(C)CCO/C1=C\S
* CC1(C)CC[O+]=C1C[S-], Ea = 45.3 ± 0.6 kcal/mol; ΔE = 42.8 ± 0.6 kcal/mol
* CC1(C)CCOC1C=S, Ea = 75.8 ± 0.6 kcal/mol; ΔE = 6.0 ± 0.6 kcal/mol